Loss of ketene, calculated barrier and reaction energy (electronic energies, gas phase; products apart; closed-shell steps only; ±0.6 kcal/mol)

(barrier, reaction energy; kcal/mol)
C#COC1(S)CC(Br)=C1O>>C=C=O.OC1=C(Br)CC1=S  21  -27
COC1CC1=C=NSC(C)=O>>C=C=O.CO[C@H]1C[C@@H]1C#[N+][S-]  46  +13
CC(=O)C(C)C(C)=S>>C/C=C(\C)S.C=C=O  55  +32
O=CCC(O)=S>>C=C=O.OC=S  69  +24
C=C(CBC)OC(C)=O>>C=C(O)CBC.C=C=O  72  +34
CC(=O)OCC(C)CO>>C=C=O.CC(CO)CO  78  +40
CC(=O)NC(CO)CN(C)C>>C=C=O.CN(C)CC(N)CO  79  +48
CC(=O)OCC(Br)CO>>C=C=O.OCC(Br)CO  81  +40
CC(=O)[C@H](C)CO[C@@H](N)Br>>C=C=O.CCCOC(N)Br  91  +31
COC(=O)C(CO)CC(C)=O>>C=C=O.COC(=O)C(C)CO  93  +27
COCC(CO)CC(C)=O>>C=C=O.COCC(C)CO  93  +29
CC(=O)CC(C)CO>>C=C=O.CC(C)CO  94  +30